Computed reactions and barriers (gas phase, electronic energies; from a machine-learned potential)

reactant: C[C:2]1([BH2:1])NCC[CH2:3]1
product: C[C:2]1=[NH+]CC[CH:3]1[BH3-:1]
bonds: broken B1–C2, C3–H4; formed B1–C3, B1–H4
barrier: 88 ± 2 kJ/mol
reaction energy: 13 ± 2 kJ/mol

reactant: C1CC([BH2:1])([CH3:2])[NH:3]C1
product: C1CC2([BH2-:1][CH2:2]2)[NH2+:3]C1
bonds: broken C2–H4; formed B1–C2, N3–H4
barrier: 218 ± 2 kJ/mol
reaction energy: 93 ± 2 kJ/mol

reactant: C[C:2]1([BH2:1])[CH2:3]CC[NH:4]1
product: C[C:2]1=[N+:4](CC[CH3:3])[BH2-:1]1
bonds: broken C2–C3, N4–H5; formed B1–N4, C3–H5
barrier: 305 ± 2 kJ/mol
reaction energy: 24 ± 2 kJ/mol

reactant: C[C:2]1([BH2:1])[CH2:3]CC[NH:4]1
product: C[C:2]1=[BH-:1][NH+:4]1CC[CH3:3]
bonds: broken B1–H5, C2–C3; formed B1–N4, C3–H5
barrier: 337 ± 9 kJ/mol
reaction energy: 84 ± 2 kJ/mol

reactant: C=[C:1]([CH:2]=O)[C@:3]1(C)[C@H](F)[O:4]1
product: C=[C:1]=[C:3](C)C(F)[O:4][CH:2]=O
bonds: broken C1–C2, C3–O4; formed C2–O4
barrier: 230 ± 3 kJ/mol
reaction energy: -18 ± 3 kJ/mol